Substituent effects on [R]CC(=O)O[O-] ([1,4] hydrogen shift), calculated (gas phase, electronic energies; lowest routes found; from a machine-learned potential)

R = amino: NCC(=O)O[O-] → N/C=C(\[O-])OO

R,barrier / kcal/mol,reaction energy / kcal/mol
formyl,8.0 ± 0.3,-15.9 ± 0.3
methoxycarbonyl,9.5 ± 0.4,-10.8 ± 0.4
acetyl,9.9 ± 0.3,-12.2 ± 0.3
ethynyl,12.1 ± 0.3,-6.8 ± 0.3
silyl,12.6 ± 0.4,-6.1 ± 0.4
2-furyl,12.9 ± 0.4,-7.5 ± 0.4
trifluoromethyl,13.3 ± 0.6,-2.1 ± 0.6
dihydroxyboryl,13.8 ± 0.6,-4.7 ± 0.6
tert-butyl,14.4 ± 0.4,+2.2 ± 0.4
ethyl,15.4 ± 0.3,+1.0 ± 0.3
methylthio,15.6 ± 0.5,-2.4 ± 0.5
cyanomethyl,17.3 ± 0.6,+1.2 ± 0.6
bromo,17.4 ± 0.4,+5.1 ± 0.4
methoxymethyl,17.8 ± 0.3,+1.2 ± 0.3
methylsulfinyl,18.2 ± 0.6,+1.8 ± 0.6
chloro,18.3 ± 0.4,+5.7 ± 0.4
dimethylphosphino,18.7 ± 0.6,-2.1 ± 0.6
trifluoromethoxy,19.0 ± 0.7,+6.8 ± 0.7
isopropenyl,19.3 ± 0.3,-5.1 ± 0.3
dimethylamino,19.6 ± 0.6,+7.8 ± 0.6
isopropyl,19.7 ± 0.3,+5.8 ± 0.3
carboxymethyl,19.9 ± 0.4,+4.7 ± 0.4
cyclobutyl,19.9 ± 0.4,+3.7 ± 0.4
H,20.0 ± 0.2,+5.9 ± 0.2
allyl,20.1 ± 0.4,+4.9 ± 0.3
benzyl,20.1 ± 0.5,+3.3 ± 0.5
acetoxy,21.4 ± 0.4,+8.8 ± 0.4
amino,22.3 ± 0.5,+9.3 ± 0.4
methoxy,22.8 ± 0.3,+10.2 ± 0.3
fluoro,23.9 ± 0.5,+13.6 ± 0.4
acetamido,24.3 ± 0.7,+8.5 ± 0.6
hydroxy,26.8 ± 0.3,+15.0 ± 0.2